Calculated reactions, lowest barriers found (gas phase, electronic energies; relative to separate molecules; from a machine-learned potential, ±4 kJ/mol)

Reactions of C/C=C\OPO.O=C1[BH2-][OH+]C1P

| product | barrier (kJ/mol) | reaction energy (kJ/mol) |
|---|---|---|
| CC[C@@H](OPO)P[C@H]1[OH+][BH2-]C1=O | 170 | -100 |
| C[C@@H](COPO)P[C@H]1[OH+][BH2-]C1=O | 195 | -103 |